Isomers, calculated energies in kcal/mol (gas phase, electronic energies; best shapes found; from a machine-learned potential, ±0.6 kcal/mol)

N#C/C=C1\CCCC(Cl)C1 < N#CCC1=CC(Cl)CCC1 < N=C=C=C1CCCC(Cl)C1
0.0, 3.3, 39.9

NC(F)=C=C=S < N=C1S/C1=C\F < NC(=S)C#CF < N=C(S)C#CF < NC1=C=C(F)S1 < NC1=C(F)[C]S1
0.0, 13.2, 18.9, 29.6, 46.4, 46.6

N=C(S)CC(F)=C=O < CNC(=S)OC#CF < NCC(=S)OC#CF < FC#COC1(S)CN1 < [CH2-]/[NH+]=C(\S)OC#CF
0.0, 35.3, 46.4, 67.1, 91.2

N=CN=C=COC#CN < C=[NH+][N-]C#COC#CN < NC#COC#CN1CN1
0.0, 56.5, 59.1